Calculated barriers (electronic energies, gas phase; relative to separate molecules; ±0.6 kcal/mol)

O=[C:1](CC1CC1)[Cl:2].[PH3:3]>>O=[C:1](CC1CC1)[PH3:3][Cl:2]
broken C1–Cl2; formed C1–P3, Cl2–P3
barrier 20.1 kcal/mol

Cl[C:1](CC1CC1)=[O:2].[PH3:3]>>Cl[C:1](CC1CC1)([OH:2])[PH2:3]
broken P3–H4; formed C1–P3, O2–H4
barrier 49.9 kcal/mol

O=[C:1](CC1CC1)[Cl:2].[PH3:3]>>O=[CH:1]CC1CC1.[Cl:2][PH2:3]
broken C1–Cl2, P3–H4; formed C1–H4, Cl2–P3
barrier 53.1 kcal/mol